Lowest calculated barriers found (gas phase, no zero-point energy; relative to separate molecules; products apart, ions in contact; closed-shell steps only)

{
 "reactant": "CCSCCF",
 "reactions_kj_mol": [
  {
   "product": "C=CSCC.F",
   "barrier": 261,
   "reaction_energy": 45,
   "error": 2,
   "type": "loss of hydrogen fluoride"
  },
  {
   "product": "C=C.FCCS",
   "barrier": 317,
   "reaction_energy": 104,
   "error": 2,
   "type": "loss of ethylene"
  },
  {
   "product": "CCSC(C)F",
   "barrier": 370,
   "reaction_energy": -16,
   "error": 2
  },
  {
   "product": "C1CCSC1.F",
   "barrier": 385,
   "reaction_energy": -30,
   "error": 2,
   "type": "loss of hydrogen fluoride"
  }
 ]
}


{
 "reactant": "C[C@H]1CNC[C@H](P)C1",
 "reactions_kj_mol": [
  {
   "product": "CC1C[NH2+]C[C-](P)C1",
   "barrier": 285,
   "reaction_energy": 251,
   "error": 2,
   "type": "hydrogen shift"
  },
  {
   "product": "C=NCC(C)CCP",
   "barrier": 462,
   "reaction_energy": 70,
   "error": 2
  },
  {
   "product": "C=NCC(P)CCC",
   "barrier": 478,
   "reaction_energy": 73,
   "error": 2
  }
 ]
}


{
 "reactant": "C/C=C/C=C(\\F)CC=N",
 "reactions_kj_mol": [
  {
   "product": "C[C@H]1C=C[C@]1(F)CC=N",
   "barrier": 222,
   "reaction_energy": 48,
   "error": 3,
   "type": "ring closure (ring of 4)"
  },
  {
   "product": "C=C/C=C\\C(F)CC=N",
   "barrier": 332,
   "reaction_energy": 21,
   "error": 3,
   "type": "[1,5] hydrogen shift"
  },
  {
   "product": "CC/C=C\\C1(F)CC1=N",
   "barrier": 380,
   "reaction_energy": 120,
   "error": 3
  },
  {
   "product": "C#N.C/C=C/C=C(/C)F",
   "barrier": 406,
   "reaction_energy": 28,
   "error": 3,
   "type": "loss of hydrogen cyanide"
  },
  {
   "product": "C/C=C/[C@H]1N=CC[C@@H]1F",
   "barrier": 420,
   "reaction_energy": -44,
   "error": 9
  }
 ]
}


{
 "reactant": "COC(=O)/C=C/C(F)F.[SiH4]",
 "reactions_kj_mol": [
  {
   "product": "COC(/C=C/C(F)F)O[SiH3]",
   "barrier": 170,
   "reaction_energy": -91,
   "error": 3,
   "type": "addition"
  },
  {
   "product": "CO[SiH3].O=C/C=C/C(F)F",
   "barrier": 203,
   "reaction_energy": -47,
   "error": 3
  },
  {
   "product": "COC(=O)C([SiH3])CC(F)F",
   "barrier": 207,
   "reaction_energy": -134,
   "error": 3,
   "type": "addition"
  },
  {
   "product": "CO/C(O)=C/C([SiH3])C(F)F",
   "barrier": 207,
   "reaction_energy": -31,
   "error": 3,
   "type": "addition"
  },
  {
   "product": "COC(=O)C/C=C/F.F[SiH3]",
   "barrier": 258,
   "reaction_energy": -174,
   "error": 3
  },
  {
   "product": "CO/C(O)=C\\C([SiH3])C(F)F",
   "barrier": 317,
   "reaction_energy": -17,
   "error": 3,
   "type": "addition"
  },
  {
   "product": "COC(=O)CC([SiH3])C(F)F",
   "barrier": 338,
   "reaction_energy": -132,
   "error": 9,
   "type": "addition"
  }
 ]
}


{
 "reactant": "C/C=C(/C)OON=C=O",
 "reactions_kj_mol": [
  {
   "product": "CC(=O)C(C)C(=O)N=O",
   "barrier": 6,
   "reaction_energy": -243,
   "error": 9,
   "type": "[3,3] sigmatropic shift"
  }
 ]
}


{
 "reactant": "C=C/C=C\\C(=O)OC.C=[N+](C)[O-]",
 "reactions_kj_mol": [
  {
   "product": "C=C[C@H]1ON(C)C[C@H]1C(=O)OC",
   "barrier": 64,
   "reaction_energy": -109,
   "error": 4,
   "type": "[3+2] cycloaddition"
  },
  {
   "product": "C=C/C=C\\C(OC)(OC)ON=C",
   "barrier": 329,
   "reaction_energy": 27,
   "error": 4
  },
  {
   "product": "C=C/C=C\\C(=O)[O+](C)C.C=N[O-]",
   "barrier": 429,
   "reaction_energy": 345,
   "error": 4,
   "type": "substitution at carbon"
  }
 ]
}